[R]C1CO1 with cyanide: computed barriers against R (electronic energies, gas phase; relative to the pair in contact; lowest routes found; machine-learned potential)

R = phenoxy: [C-]#N.c1ccc(OC2CO2)cc1 → C=COc1ccccc1.N#C[O-]

barrier, kcal/mol
N#CC1CO1.[C-]#N → C=CC#N.N#C[O-]: 37.2 ± 0.5
CC(=O)OC1CO1.[C-]#N → C=COC(C)=O.N#C[O-]: 42.9 ± 0.7
CSC1CO1.[C-]#N → C=CSC.N#C[O-]: 45.0 ± 0.5
[C-]#N.c1ccc(OC2CO2)cc1 → C=COc1ccccc1.N#C[O-]: 45.9 ± 0.9
C1CO1.[C-]#N → C=C.N#C[O-]: 46.3 ± 0.4
OCC1CO1.[C-]#N → C=CCO.N#C[O-]: 49.1 ± 0.6
N#Cc1ccc(C2CO2)cc1.[C-]#N → C=Cc1ccc(C#N)cc1.N#C[O-]: 49.3 ± 0.9